Calculated barriers (electronic energies, gas phase; relative to separate molecules)

**CC1OC(=O)C2=C(C2)O1**

| product | barrier (kJ/mol) | kind |
|---|---|---|
| CC=O.O=C=C1CC1=O | 68 ± 2 | retro-[4+2] cycloaddition |
| C=COC1=C(C(=O)O)C1 | 260 ± 2 |  |
| CC1OC2=CC2=C(O)O1 | 302 ± 2 | [1,5] hydrogen shift |

**C#C[C@](N)(F)O[C@@H](C)O**

| product | barrier (kJ/mol) | kind |
|---|---|---|
| C=C=C(N)F.CC(=O)O | 170 ± 3 | loss of acetic acid |
| C#CC(N)(O)F.CC=O | 202 ± 3 | loss of acetaldehyde |
| C#CC(=N)F.CC(O)O | 257 ± 3 |  |

**C=C(NC)NC.CC(O)C(Br)Br**

| product | barrier (kJ/mol) | kind |
|---|---|---|
| CNC(C)(NC)OC(C)C(Br)Br | 76 ± 4 | addition |
| CNC(COC(C)C(Br)Br)NC | 300 ± 4 | addition |
| CNC(CC(Br)(Br)C(C)O)NC | 355 ± 4 | addition |
| CCC(O)C(Br)Br.CN[C]NC | 383 ± 4 |  |